Isomers by computed energy, kcal/mol (electronic energies, gas phase; best shapes found; machine-learned potential, ±0.5 kcal/mol)

BC(=C)/C(C)=C/C < BC1=C(C)C(C)C1 < B=C=C(C)C(C)C
0.0, 3.2, 18.9

C=C(C=N)CC(=O)Cl < C#C[C@H]1C[C@H](Cl)ON1 < C=C1[C@@H]2[C@H]1NO[C@H]2Cl
0.0, 62.7, 64.5